Calculated barriers (gas phase, electronic energies; relative to separate molecules; machine-learned potential)

reaction, barrier (kJ/mol)
COC(C)(C)C[SiH3] -> C=C(C)C.CO[SiH3] | 138 ± 2
COC(C)(C)C[SiH3] -> CC(C)=C[SiH3].CO | 258 ± 2
COC(C)(C)C[SiH3] -> CC1(C)C[SiH2]1.CO | 294 ± 2
COC(C)(C)C[SiH3] -> [CH2-][OH+]C(C)(C)C[SiH3] | 368 ± 2
COC(C)(C)C[SiH3] -> COC(C)(C)[SiH2]C | 420 ± 2
F/C(C=S)=C1/[C@H]2OOC[C@@H]12 -> O=C/C(=C(/F)C=S)C1CO1 | 99 ± 9
C=C=CCC=C.NC(O)C#CS -> C=C=CC[C@@H](C)C(=C=S)[C@@H](N)O | 74 ± 4
C=CCC1(C)CCN1S -> C=CCC1(C)CC[NH+]1[S-] | 167 ± 3
C=CCC1(C)CCN1S -> C=CC.CC1=CCN1S | 271 ± 3